Computed reactions, easiest found (electronic energies, gas phase; products apart)

**CB1CNOC1(C)N**

| product | barrier (kcal/mol) | reaction energy (kcal/mol) |
|---|---|---|
| C[BH-]1CNOC(=[NH2+])C1 | 37.0 ± 0.6 | +7.8 ± 0.6 |
| CBCNOC(C)=N | 47.7 ± 0.6 | +7.7 ± 0.6 |
| C[BH-](CN=O)C(C)=[NH2+] | 51.3 ± 0.6 | +18.3 ± 0.6 |
| C/[B-](=C/NO)C(C)=[NH2+] | 52.4 ± 0.6 | +14.9 ± 0.6 |
| CB(CNO)C(C)=N | 52.8 ± 0.6 | +6.1 ± 0.6 |

**C[BH2-][NH2+]CSC**

| product | barrier (kcal/mol) | reaction energy (kcal/mol) |
|---|---|---|
| CBNCSC.[H][H] | 40.2 ± 0.4 | -3.6 ± 0.4 |
| BNCSC.C | 47.0 ± 0.4 | -9.2 ± 0.4 |
| C=[NH+][BH2-]C.CS | 58.1 ± 0.4 | +22.4 ± 0.4 |
| CBN.CSC | 77.6 ± 2.1 | -21.6 ± 0.4 |
| C[BH2-]/[NH+]=C/SC.[H][H] | 105.5 ± 0.5 | +29.7 ± 0.4 |